Isomers, calculated energies in kcal/mol (gas phase, no zero-point energy; best shapes found; ±0.5 kcal/mol)

C/N=C\C(S)=C\N < C/N=C/C(=S)CN < C/N=C\C(S)=C/N < C=N/C=C(/S)CN < C=NCC(=S)CN
0.0, 0.6, 0.8, 3.8, 7.3

C[C@@]1(F)CN[C@@H](C=N)O1 < C[C@@]1(F)CN[C@@H]2N[C@@H]2O1 < [C-]#[N+]COC(C)(F)CN < C[C@@](F)(CN)O[C@@H]1C=N1
0.0, 18.0, 22.2, 36.8

FC1=NCC(Br)S1 < F[C@@]1(S)N=C[C@@H]1Br < FC1=[N+]([S-])CC1Br < F[C@@]12SN1C[C@@H]2Br < FC1=S=NCC1Br
0.0, 29.3, 41.6, 43.5, 44.4

C[C@@H]1CC[C@@H](N)[C@H]1F < CCC(C)CC(=N)F < CC[C@@H](C)[C@H](F)C=N < CCC(C)/C(F)=C\N
0.0, 0.6, 13.5, 16.2